Isomers, calculated energies in kcal/mol (gas phase, electronic energies; best shapes found; from a machine-learned potential)

CC(O)C/N=C/C=S < CC(O)/C=N/CC=S < CC(O)CN1CC1=S < C=C1SN1CC(C)O
0.0, 3.8 ± 0.6, 16.2 ± 0.6, 24.2 ± 0.6

---

C#C/N=C/N=N < C1=CC=NNN=1 < C#CN1C=NN1 < C#CN1C=[NH+][N-]1 < [C-]1=C[NH+]2N=CN12
0.0, 5.8 ± 0.4, 26.5 ± 0.4, 42.2 ± 0.7, 75.2 ± 0.4

---

C/C(N)=N\C(C)C < C/C=N/C(C)CN < C=CCNC(C)N < C[C@H]1CN1[C@H](C)N
0.0, 11.5 ± 0.5, 20.4 ± 0.5, 24.9 ± 0.5

---

CN(CS)CSCC(N)=O < CN(CS)CS/C=C(\N)O < C[NH+](C[S-])CS/C=C(\N)O < CN(CS)CS/C=C(\[NH3+])[O-]
0.0, 21.1 ± 0.7, 35.1 ± 0.7, 37.2 ± 0.7

---

CC1=C(C#N)C(N)COP1 < CC1=C2C(=N)NC2COP1 < N=C1CC2=C1C(N)COP2 < C=C1POCC(N)C1=C=N
0.0, 20.5 ± 0.7, 27.0 ± 0.7, 29.2 ± 0.7

---

CCC1=NC(=N)N(C)C1C < CC/C(=N\C#N)C(C)NC < C/C=C(/N=C=N)C(C)NC
0.0, 19.8 ± 0.7, 31.1 ± 0.7

---

C=C=C(CN=C(C)C)N=C=S < C=C=C=NC(=S)C(C)(C)N=C < C=NC(C)(C)C1=NC#CCS1 < C=NC(C)(C)/C(S)=N/C1=C=C1
0.0, 31.5 ± 0.8, 46.3 ± 0.8, 58.8 ± 0.8

---

CON1SNN[C@H](SC)[C@H]1C < CON1C(C)C(SC)NS1=N < CO[NH+]([S-])C(C)C(N=N)SC < CON([SH]=N)C(C)C(=N)SC < C=CC(NNSNOC)SC
0.0, 1.8 ± 0.8, 18.6 ± 0.8, 18.7 ± 0.8, 18.9 ± 0.8

---

C=C1[C@H](C)N[C@@H](C)N1C < C=C(NC)C(C)/N=C/C < C/C=N/C(C)/C(C)=N\C < C=CN(C)C(=C)C(C)N < C=CN(C)C(C)/N=C\C < C=CC(=C)N(C)C(C)N < [CH2-][N+]1=C(C)[C@H](C)N[C@H]1C
0.0, 8.3 ± 0.6, 10.9 ± 0.6, 17.8 ± 0.6, 19.2 ± 0.6, 20.3 ± 0.6, 27.2 ± 0.7

---

NC(=S)/C=C/CN1OS1 < [NH2+]=C(S)C1=CCN([O-])S1 < NC(S)=C=CCN1OS1
0.0, 6.7 ± 2.1, 31.1 ± 0.6